Isomers, calculated energies in kJ/mol (electronic energies, gas phase; best shapes found; ±3 kJ/mol)

CN[C@](F)(C=C=O)[C@@H]1CS1  0
CN[C@](F)(C#CO)[C@@H]1CS1  140
C[NH2+][C@](F)(C#C[O-])[C@@H]1CS1  148
CNC(F)(C#CO)/C=C/S  151